Calculated relative energies of isomers, kcal/mol (gas phase, no zero-point energy; best shapes found; machine-learned potential, ±0.6 kcal/mol)

| isomer | energy |
|---|---|
| CC1=NCC(C)C1=O | 0.0 |
| C=C(C)C(=O)C(=C)N | 16.5 |
| C=C(C)C(=O)C(C)=N | 16.7 |
| CC1=NC(C)(C)C1=O | 19.5 |
| C=C(C)C1(O)N=C1C | 43.9 |

---

| isomer | energy |
|---|---|
| C/C=N/OCCBr | 0.0 |
| CC(Br)ON1CC1 | 19.5 |
| BrCCON1CC1 | 25.4 |

---

| isomer | energy |
|---|---|
| C[C@@H]1C[C@@](C)(O)[C@@H](F)O1 | 0.0 |
| C[C@@H]1[C@H](O)[C@@H](C)O[C@@H]1F | 2.1 |
| CC(=O)C(F)OC(C)C | 9.7 |
| C/C=C/[C@@](C)(O)[C@H](O)F | 11.5 |
| C=CC[C@@](C)(O)[C@H](O)F | 13.6 |

---

| isomer | energy |
|---|---|
| C[C@H]1[C@@H](C)[Si@@H](N)C[C@@H]1C | 0.0 |
| C=C[C@@H](C)[Si@@H](N)CCC | 14.6 |
| C=C[C@@H](C)[C@@H](C)[Si@H](C)N | 15.0 |
| CC[C@H](C)[C@@H](C)C[SiH]=N | 40.9 |

---

| isomer | energy |
|---|---|
| C/C(O)=C(\Br)C=O | 0.0 |
| C/C(O)=C(/Br)C=O | 4.2 |
| CC1(O)OC=C1Br | 31.6 |

---

| isomer | energy |
|---|---|
| O=C1CC(=O)OCO1 | 0.0 |
| C=C1OCOC(=O)O1 | 23.6 |
| C=C(OC=O)OC=O | 25.6 |

---

| isomer | energy |
|---|---|
| F[C@@H]1CC=CCS[C@H]1F | 0.0 |
| C=CCCC(F)C(F)=S | 11.5 |
| C=CCCS/C(F)=C/F | 24.0 |

---

| isomer | energy |
|---|---|
| NCCC(=P)Cl | 0.0 |
| P[C@@H]1C[C@@H](Cl)N1 | 6.6 |
| PC1(Cl)CCN1 | 6.9 |

---

| isomer | energy |
|---|---|
| CC1P=C1[SiH3] | 0.0 |
| CC1=PC1[SiH3] | 1.9 |
| CC1=C([SiH3])P1 | 2.3 |
| CC(P)=C=[SiH2] | 22.8 |

---

| isomer | energy |
|---|---|
| O=C1OC[C@@H]2C[C@]12Cl | 0.0 |
| O=C1COCC=C1Cl | 7.6 |
| O=C(Cl)C=C1COC1 | 22.3 |
| C=C(CO)C(Cl)=C=O | 25.4 |
| O=C=C(Cl)C1COC1 | 40.7 |
| O=C[C@]1(Cl)[C@@H]2CO[C@@H]21 | 49.3 |
| O=[C-]C(Cl)=C1C[OH+]C1 | 114.3 |